Loss of methane, calculated (electronic energies, gas phase; products apart; closed-shell steps only; ±2 kJ/mol)

(reaction energy; kJ/mol)
CS/C(N)=N\CN | C.N/C=N/C(N)=S | -44
COCCC(C)=C=CO | C.CC(=C=CO)CC=O | -6
CS/C(=C\C1CO1)C1CC1 | C.S=C(/C=C1/CO1)C1CC1 | +68
CP(CF)/C(Cl)=C\N | C.N=C/C(Cl)=P/CF | +105
CCC(CC)C(C)N | C.CCC(C=N)CC | +56